Loss of hydrogen bromide, calculated reaction energy and barrier (gas phase, no zero-point energy; products apart; closed-shell steps only; ±0.6 kcal/mol)

(reaction energy, barrier; kcal/mol)
OC1=CNC(Br)OC1=S>>Br.Oc1cncoc1=S  4.7  17.3
N=C[C@H](F)[C@]1(Br)CN1>>Br.N=CC(F)C1=NC1  26.6  46.5
C[C@H](O)[C@]([SiH3])(Br)[C@H](N)CN>>Br.C/C(O)=C(\[SiH3])C(N)CN  10.5  48.8
C[C@H]1CC[C@]1(C)Br>>Br.CC1=C(C)CC1  23.2  49.8
CC1(Br)CCC=C(Cl)C1>>Br.CC1=CC(Cl)=CCC1  20.6  50.3
C[C@H]1CC[C@]1(C)Br>>Br.CC1=CCC1C  25.7  51.1
CC1(Br)CCC=C(Cl)C1>>Br.C=C1CCC=C(Cl)C1  23.6  51.7
COCC[C@]1(Br)CN[C@@H]1C>>Br.COC/C=C1\CNC1C  23.2  55.3
F/C(S)=C(/S)Br>>Br.FC(S)=C=S  24.1  56.3
C=CC1(Br)C=CC1>>Br.C=CC1=CC=C1  48.7  56.8
CCC(Br)NP>>Br.C/C=C\NP  22.0  79.2
CC[C@H](C)[Si@@H](Br)CO>>Br.CC/C(C)=[SiH]\CO  76.8  82.6